Calculated relative energies of isomers, kJ/mol (gas phase, electronic energies; best shapes found; machine-learned potential, ±3 kJ/mol)

C#CC(=O)C(F)BNO  0
C#C[C@]1(O)ONB[C@H]1F  13
C=C1O[C@]12ONB[C@H]2F  31
C=C1[C@@]2(F)BNO[C@@]12O  35

C[C@H]1/C(=N\S)N(C)[C@@H](O)[C@@H]1S  0
CN/C(=N/S)[C@H](C)[C@@H](S)C=O  41
CC(C=S)/C(=N\S)N(C)CO  115

C/C=C/C=C(/C#CF)N=C=O  0
C/C=C\C=C(\C#CF)N=C=O  4
C[C@@H]1[C@H]2[C@H]1[C@]2(C#CF)N=C=O  136
C[C@@H]1C=C(C#CF)[C@H]1OC#N  152
CC1=CC1/C(C#CF)=N\C=O  204
CC1[C@@H]2C(=C=C(F)OC#N)[C@@H]12  209

CC(=S)C(=O)NC(N)=O  0
CC1(S)OC(=N)NC1=O  45
CC(=S)C(=O)NC(=N)O  69
CC(=S)C(=O)/N=C(\N)O  69
CC(=S)/C(O)=N\C(N)=O  80
C=C([S-])C(=O)/[NH+]=C(/N)O  192

CCC(O)(CCl)N=O  0
CCC(O)(Cl)CN=O  4
CC/C(O)=[N+](\[O-])CCl  12

C=C1SC(C)(O)CC1=O  0
CC1(O)CC(=O)C(=S)C1  21
O=C1CC(O)CCC1=S  23
C=C(S)C(=O)CC(C)=O  32
C=C1CC(=O)C(C)(S)O1  43
C=C(O)CC(=O)C(C)=S  74
C=C(O)CC(=O)C(=C)S  78